Lowest calculated barriers found (gas phase, no zero-point energy; machine-learned potential, ±3 kJ/mol)

reaction, reaction energy, barrier (kJ/mol)
C=CC(C)(O)/C(O)=C(/S)CC>>CCC(=S)[C@@]1(O)[C@H](C)[C@]1(C)O  +6  182